Isomers by computed energy, kcal/mol (gas phase, no zero-point energy; best shapes found; machine-learned potential)

CC1CC(SS)=CO1 < CCCC(=C=O)SS < CC(S)CC(=S)C=O < CC(CS)C(=S)C=O < C=CCC(C=O)SS < C[C@H]1C[C@@]1(C=O)SS < CC1CC12C(O)S2=S
0.0, 3.0 ± 0.6, 6.2 ± 0.6, 6.4 ± 0.6, 6.7 ± 0.6, 7.2 ± 0.6, 31.3 ± 0.6

O/C(=C\C=S)C(=S)Cl < O/C(=C/C=S)C(=S)Cl < OC(=C=CS)C(=S)Cl < O=C1/C(=C\S)C1(S)Cl
0.0, 6.8 ± 0.6, 22.0 ± 0.6, 37.8 ± 0.6

CC1=CN=CC(=N)C1(C)F < CC1=CNCC(=N)C(F)=C1 < CC1=CN=CC(=N)C(F)C1 < C[C@]12C=NC=C(N)[C@@]1(F)C2 < C[C@]12C=NCC(=N)[C@@]1(F)C2 < C=C1C=NCC(N)=C(F)C1 < C/N=C\[C@]1(C)C[C@]1(F)C#N < C=N/C=C(/C)CC(F)=C=N
0.0, 2.6 ± 0.7, 6.1 ± 0.7, 8.8 ± 0.7, 12.1 ± 0.7, 12.8 ± 0.7, 25.6 ± 0.7, 42.8 ± 0.7

C/C=C\C=C\c1ccc(Cl)cc1 < C=CC(=C)Cc1ccc(Cl)cc1 < C=C[C@H]1C[C@@H]1c1ccc(Cl)cc1 < C=C/C=C/C=C1/C=CC(Cl)=CC1
0.0, 4.0 ± 0.8, 13.1 ± 0.8, 27.5 ± 0.8

C=C/C=C/C(C)=[O+]\C(C)=O < C=CC1C=C(C)OC(C)=[O+]1 < C=CCC1OC(=C)[O+]=C1C < C/C1=[O+]/C/C=C\C=C(/C)O1
0.0, 0.2 ± 0.4, 26.8 ± 0.4, 31.9 ± 0.4

CC1=CCC=N1 < C=C=C/N=C/C < C=CN1C=C1C
0.0, 35.8 ± 0.4, 76.8 ± 0.4